Calculated reactions (gas phase, electronic energies; closed-shell steps only)

**COCCCCP(=O)(OC)OC**

| product | barrier (kcal/mol) | kind |
|---|---|---|
| COCCCC=P(O)(OC)OC | 67 ± 1 | [1,3] hydrogen shift |
| C=CCCP(=O)(OC)OC.CO | 71 ± 1 | loss of methanol |
| COCCCCP1(O)(OC)CO1 | 71 ± 1 |  |
| COC1CCCP1(O)(OC)OC | 74 ± 1 |  |
| C=CP(=O)(OC)OC.CCOC | 105 ± 1 |  |

* * *

**CSCCCCC=[N+]=[N-]**

| product | barrier (kcal/mol) | kind |
|---|---|---|
| C=CCCCSC.N#N | 34 ± 1 | loss of nitrogen |
| CSCCC1CC=NN1 | 49 ± 1 |  |
| CSCCC/C=C/N=N | 53 ± 1 | [1,4] hydrogen shift |
| CSCCC/C=C\N=N | 56 ± 1 | [1,4] hydrogen shift |
| C1=NN=CCCC1.CS | 68 ± 2 | loss of methanethiol |
| C1=[N+]=NCCCC1.C[S-] | 74 ± 2 |  |